Addition: 4 computed examples (gas phase, electronic energies; relative to separate molecules; closed-shell steps only; from a machine-learned potential)

(barrier, reaction energy; kJ/mol)
PCN1[C@H]2O[C@H]21.S=NCCS → SCCNSPCN1[C@H]2O[C@H]21: 53 ± 9, -212 ± 9
C=C/C=C/O.CSCCl → C=C[C@H](CO)[C@H](Cl)SC: 237 ± 9, -76 ± 3
CSC(=S)Cl.N#CCCBr → N=C(CCBr)CSC(=S)Cl: 392 ± 3, -26 ± 3
C=C(C)SCBr.CC1=CC1C → C=C(C)S[C@H](Br)C1[C@@H](C)[C@@H]1C: 315 ± 3, -206 ± 3